Calculated start, saddle point and product (electronic energies, gas phase; ±0.6 kcal/mol)

ClCC1=NC2=NC2CO1 → C=CN=C=NC(=O)CCl

Start (Å)
Cl 1.04 -2.00 -2.36
C 0.52 -2.22 -0.67
C 0.32 -0.88 -0.04
N 1.18 -0.45 0.83
C 0.82 0.83 1.15
N 0.33 1.60 2.02
C 0.03 1.81 0.47
C -1.16 1.10 -0.08
O -0.78 -0.27 -0.49
H -0.40 -2.78 -0.68
H 1.30 -2.75 -0.14
H 0.46 2.67 -0.01
H -1.54 1.54 -0.99
H -1.95 0.98 0.65

Saddle point (Å), 10.8 kcal/mol above the start
Cl 1.33 -1.74 -2.32
C 0.62 -2.22 -0.76
C 0.16 -0.98 -0.04
N 1.02 -0.48 0.85
C 0.69 0.74 1.21
N 0.49 1.75 1.91
C -0.02 1.87 0.44
C -1.26 1.32 0.10
O -0.97 -0.52 -0.35
H -0.22 -2.88 -0.97
H 1.39 -2.72 -0.18
H 0.58 2.43 -0.25
H -1.69 1.54 -0.87
H -1.94 1.05 0.89

Product (Å), -33.3 kcal/mol from the start
Cl 2.52 -2.52 -1.53
C 1.43 -3.04 -0.22
C 0.33 -2.03 -0.03
N 0.81 -0.78 0.40
C 0.08 0.21 0.43
N -0.57 1.21 0.59
C -0.81 2.37 -0.15
C -1.62 3.32 0.31
O -0.83 -2.30 -0.20
H 1.00 -4.00 -0.51
H 2.03 -3.13 0.68
H -0.30 2.45 -1.10
H -1.79 4.21 -0.28
H -2.12 3.22 1.26

Changing bonds at start, saddle and product (Å; atoms numbered as listed): C5-C7 1.43, 1.54, 2.40; C8-O9 1.48, 1.92, 5.70